Hydrogen shift, calculated barrier and reaction energy (electronic energies, gas phase; closed-shell steps only; machine-learned potential)

(barrier, reaction energy; kcal/mol)
N[C@@H]1[SiH2]COC[C@@H]1O>>N[C@@H]1[SiH-]C[OH+]C[C@@H]1O  70.8 ± 0.6  67.2 ± 0.6
C1NC[SiH2]1>>C1[NH2+]C[SiH-]1  54.8 ± 0.3  31.0 ± 0.3
C/C=C1\PC(C)C(=O)S1>>C/C=C1\[P-]C(C)C(=O)[SH+]1  64.6 ± 0.6  57.8 ± 0.6
SC1=CCNC=N1>>SC1=CC=[NH+][CH-]N1  61.6 ± 0.5  35.1 ± 0.5
C/C=C1/BNCCN1>>C/C=C1/BN[CH-]C[NH2+]1  73.2 ± 0.6  66.4 ± 0.6